Computed reactions and their energies (electronic energies, gas phase; reactants and products apart; closed-shell steps only)

From CCN(C=S)CC

| product | reaction energy (kcal/mol) | kind |
|---|---|---|
| C=C.CC/N=C/S | 34.7 ± 0.5 | loss of ethylene |
| CC/N=C/SCC | 6.9 ± 0.5 | [1,3] shift of a group |
| C=C.CCNC=S | 23.2 ± 0.5 | loss of ethylene |

From CC1=CSC[C@]12C[C@H]2C

| product | reaction energy (kcal/mol) | kind |
|---|---|---|
| C=CCC1=C(C)CSC1 | -4.2 ± 0.6 |  |
| C=CC1(C)CSC=C1C | -5.3 ± 0.6 |  |
| CC1=C2CS[C@H]1C[C@H]2C | 59.0 ± 2.1 | [1,3] shift of a group |
| C=C(C)[C@]1(C=S)C[C@H]1C | 17.8 ± 0.6 |  |

From C#CSC(C=C)CC

| product | reaction energy (kcal/mol) | kind |
|---|---|---|
| CC/C=C/CC=C=S | -15.1 ± 0.6 | [3,3] sigmatropic shift |
| C=C/C=C\C.C=C=S | 5.9 ± 0.6 |  |
| CC[C@H]1C[C@@H]1C=C=S | -9.8 ± 0.6 |  |
| C=C=CCC.C=C=S | 20.0 ± 0.6 |  |

From COC1(F)OC1=O

| product | reaction energy (kcal/mol) | kind |
|---|---|---|
| COC(=O)F.[C-]#[O+] | -36.9 ± 0.5 | retro-[2+1] cycloaddition |

From C#CCN=C.C/C(N)=C/CS

| product | reaction energy (kcal/mol) | kind |
|---|---|---|
| C#C/C=N\C[C@H](CS)[C@H](C)N | -17.8 ± 0.8 | addition |
| C=NC/C=C/C(CS)C(=C)N | -33.4 ± 0.8 | addition |
| C=NC=C=C[C@H](CS)[C@H](C)N | -19.1 ± 0.8 | addition |

From O=C1CCNN1.SC1=C(Cl)OC1

| product | reaction energy (kcal/mol) | kind |
|---|---|---|
| NNCCC(=O)SC1=C(Cl)OC1 | -0.8 ± 0.8 |  |
| S=C1CO[C@]1(Cl)O[C@H]1CCNN1 | -6.2 ± 0.8 | addition |